Computed reactions, easiest found (gas phase, electronic energies; reactants and products apart; closed-shell steps only)

CCC(C)/C(C)=C/OC
1. C/C=C(\C)COC.C=C; Ea = 62.6 ± 0.4 kcal/mol, energy change 28.5 ± 0.4 kcal/mol
2. CCC(C)C(C)(C)C=O; Ea = 79.9 ± 2.0 kcal/mol, energy change -18.0 ± 0.4 kcal/mol
3. CCC(C)/C=C(\C)OC; Ea = 131.1 ± 0.4 kcal/mol, energy change 2.4 ± 0.4 kcal/mol

* * *

CPNC#CN.FC1=C=[PH]=C1Cl
1. CP(NC#CN)C1PC(Cl)=C1F; Ea = 0.7 ± 0.8 kcal/mol, energy change -84.4 ± 0.8 kcal/mol
2. CPN(C#CN)C1PC(Cl)=C1F; Ea = 7.2 ± 0.8 kcal/mol, energy change -69.4 ± 0.8 kcal/mol

* * *

CC1=CCC(O)(O)C1
1. CC1=CCC(=O)C1.O; Ea = 44.8 ± 0.3 kcal/mol, energy change 6.1 ± 0.3 kcal/mol
2. C=C(C)CCC(=O)O; Ea = 65.6 ± 0.3 kcal/mol, energy change -7.3 ± 0.3 kcal/mol
3. CC1=CCC(O)=C1.O; Ea = 67.5 ± 0.4 kcal/mol, energy change 15.8 ± 0.3 kcal/mol
4. CC1=CC=C(O)C1.O; Ea = 68.2 ± 0.4 kcal/mol, energy change 16.6 ± 0.3 kcal/mol
5. C/C=C(/C)CC(=O)O; Ea = 74.2 ± 0.3 kcal/mol, energy change -7.3 ± 0.3 kcal/mol
6. CC(C)=CCC(=O)O; Ea = 75.0 ± 0.3 kcal/mol, energy change -7.5 ± 0.3 kcal/mol